Calculated barriers (electronic energies, gas phase; relative to separate molecules; closed-shell steps only; from a machine-learned potential)

CCCN(CNC)OO

| product | barrier (kcal/mol) |
|---|---|
| CCC[NH+](CNC)O[O-] | 32.4 ± 0.7 |
| CC/C=N/CNC.OO | 51.7 ± 0.6 |
| CC/C=N\CNC.OO | 57.2 ± 0.7 |
| C=CC.CNCNOO | 87.1 ± 0.6 |


CC(F)(CO)N=S

| product | barrier (kcal/mol) |
|---|---|
| C/C(F)=N\S.C=O | 30.3 ± 2.1 |
| C/C(F)=N/S.C=O | 31.6 ± 2.1 |
| CC1(F)COSN1 | 46.7 ± 2.1 |
| OCC1(F)CN1S | 55.9 ± 2.1 |
| C=C(CO)N=S.F | 68.0 ± 2.1 |


C#CC(C)(OC)C(C)(C)F

| product | barrier (kcal/mol) |
|---|---|
| C=C=C(C)C(C)(C)F.C=O | 46.7 ± 0.7 |
| C=C(C)F.C=C=C(C)OC | 64.6 ± 0.7 |
| C#CC(=C)C(C)(C)F.CO | 67.7 ± 0.7 |
| C#C.C=C(OC)C(C)(C)F | 84.0 ± 0.7 |


CC/[NH+]=C/C([O-])=N/OC

| product | barrier (kcal/mol) |
|---|---|
| CC/N=C/C(=O)NOC | 16.8 ± 0.6 |


CC/C=C(\N)CC1(C)CCO1

| product | barrier (kcal/mol) |
|---|---|
| C=C(C)C/C(N)=C/CC.C=O | 55.8 ± 0.8 |
| CC/C=C(N)/C=C(\C)CCO | 63.1 ± 0.8 |
| C=C.CC/C=C(\N)CC(C)=O | 68.3 ± 0.8 |
| CC[C@@H]1C[C@]2(CCO2)C[C-]1[NH3+] | 95.7 ± 0.8 |


C=C1NC[SiH]1SC(=O)F

| product | barrier (kcal/mol) |
|---|---|
| C=C1NC[SiH]1F.O=C=S | 14.4 ± 0.6 |
| C=C1NC[Si]1=S.O=CF | 53.0 ± 0.6 |
| CC1=NC[SiH]1SC(=O)F | 66.1 ± 0.6 |
| F[C@@H]1OCC2=NC[Si@H]2S1 | 73.6 ± 0.7 |


C=C(C)C1(CBr)C=CC1

| product | barrier (kcal/mol) |
|---|---|
| C=C/C=C(\CBr)C(=C)C | 32.0 ± 0.6 |
| C=C/C=C(/CBr)C(=C)C | 35.8 ± 0.7 |
| CC1(C)[C@@H]2C=C[C@@]21CBr | 60.9 ± 0.6 |
| BrCC1=CCC1.C#CC | 74.3 ± 0.6 |


C=C(C)CCN1OO1.OOC(O)CS

| product | barrier (kcal/mol) |
|---|---|
| CC(C)(CCN1OO1)SCC(O)OO | 47.8 ± 1.0 |


OCON(O)C(F)S

| product | barrier (kcal/mol) |
|---|---|
| F.OCON(O)C=S | 38.6 ± 0.6 |
| O=NC(F)S.OCO | 41.6 ± 0.6 |
| C=O.ON(O)C(F)S | 53.4 ± 0.6 |
| O.OCO/N=C(\F)S | 58.4 ± 0.6 |
| OCON(S)C(O)F | 62.5 ± 0.6 |


C/C(F)=C(/COCO)C(C)C

| product | barrier (kcal/mol) |
|---|---|
| C=C(C(C)C)C(C)F.O=CO | 45.5 ± 0.8 |
| CC(C)[C@@H]1COCO[C@]1(C)F | 67.2 ± 0.8 |


C/C=C/[C@@]1(N)CCC[C@@H](Cl)S1

| product | barrier (kcal/mol) |
|---|---|
| C/C=C/C(=N)CCCC(S)Cl | 43.2 ± 0.8 |
| C=C/C=C(\N)CCCC(S)Cl | 57.9 ± 0.8 |
| C[C@@H]1C[C@@]2(N)CC[C@@H]1[C@@H](Cl)S2 | 107.4 ± 0.8 |


O=C1CO[C@@]2(F)N[C@@H]12

| product | barrier (kcal/mol) |
|---|---|
| [O-]C1=CO[C@@]2(F)[NH2+][C@@H]12 | 56.4 ± 0.6 |
| O=C(CO)C1N=C1F | 64.1 ± 0.6 |
| OC1=C2NC2(F)OC1 | 80.9 ± 0.6 |
| OC1=CO[C@@]2(F)N[C@@H]12 | 80.9 ± 0.6 |